[1,5] hydrogen shift, calculated barrier and reaction energy (gas phase, no zero-point energy; closed-shell steps only; from a machine-learned potential, ±0.6 kcal/mol)

(barrier, reaction energy; kcal/mol)
CPC(=O)/C(C)=C\O | CP/C(O)=C(\C)C=O | 5 | 2
CC#C/C=C/O[Si](C)(C)C | C=C=C=CCO[Si](C)(C)C | 77 | 18
CC/C(N)=C(\Br)C(=O)CN | CCC(=N)/C(Br)=C(\O)CN | 9 | 8
C=CC1=C(C(C)N)C1 | C/C=C1/C/C1=C(/C)N | 42 | -10
C=CC(=C\ON)/C(C)=C\C | C=C/C(C)=C(/C=C)CON | 42 | 4
S=CC1=CC1 | SC=C1C=C1 | 50 | 7